Easiest reactions found, calculated (gas phase, electronic energies; relative to separate molecules; products apart, ions in contact; closed-shell steps only)

{
 "reactant": "Nc1ccc(CO[N+](=O)[O-])cc1",
 "reactions_kcal_mol": [
  {
   "product": "C=C1C=CC(N)=CC1O[N+](=O)[O-]",
   "barrier": 40.6,
   "reaction_energy": 28.7,
   "error": 0.9,
   "type": "[3,3] sigmatropic shift"
  },
  {
   "product": "Nc1ccc(C=O)cc1.O=NO",
   "barrier": 42.6,
   "reaction_energy": -23.0,
   "error": 0.8
  },
  {
   "product": "NC1=CC=C2CON3O[C@H]1[C@H]2O3",
   "barrier": 67.5,
   "reaction_energy": 43.4,
   "error": 0.9
  },
  {
   "product": "N=C1C=CC(CO[N+](=O)[O-])=CC1",
   "barrier": 81.5,
   "reaction_energy": 28.0,
   "error": 0.9,
   "type": "[1,3] hydrogen shift"
  }
 ]
}


{
 "reactant": "N.O=[N+]([O-])OCCF",
 "reactions_kcal_mol": [
  {
   "product": "N[N+](=O)[O-].OCCF",
   "barrier": 40.4,
   "reaction_energy": -11.6,
   "error": 0.6
  }
 ]
}


{
 "reactant": "C=P.O=[N+]([O-])OCO",
 "reactions_kcal_mol": [
  {
   "product": "OCON1OCPO1",
   "barrier": 15.6,
   "reaction_energy": -22.9,
   "error": 0.6,
   "type": "[3+2] cycloaddition"
  },
  {
   "product": "C=[PH+]OCO.O=N[O-]",
   "barrier": 31.9,
   "reaction_energy": -0.3,
   "error": 2.1,
   "type": "substitution at oxygen"
  }
 ]
}


{
 "reactant": "CO[N+](=O)[O-]",
 "reactions_kcal_mol": [
  {
   "product": "C=O.O=NO",
   "barrier": 47.5,
   "reaction_energy": -12.6,
   "error": 0.3,
   "type": "loss of formaldehyde"
  },
  {
   "product": "COON=O",
   "barrier": 58.6,
   "reaction_energy": 31.9,
   "error": 2.0,
   "type": "[1,2] shift of a group"
  }
 ]
}


{
 "reactant": "CC(O)(Br)/C=C/N",
 "reactions_kcal_mol": [
  {
   "product": "C/C(O)=C\\C(N)Br",
   "barrier": 13.7,
   "reaction_energy": 0.5,
   "error": 0.5,
   "type": "[1,3] shift of a group"
  },
  {
   "product": "Br.CC(=O)/C=C/N",
   "barrier": 14.9,
   "reaction_energy": 4.1,
   "error": 0.5,
   "type": "loss of hydrogen bromide"
  }
 ]
}


{
 "reactant": "CCCC1(C)OO1",
 "reactions_kcal_mol": [
  {
   "product": "CCCOC(C)=O",
   "barrier": 31.6,
   "reaction_energy": -77.1,
   "error": 2.1
  },
  {
   "product": "CC/C=C(/C)OO",
   "barrier": 65.6,
   "reaction_energy": 6.1,
   "error": 0.3
  },
  {
   "product": "C=C(CCC)OO",
   "barrier": 65.6,
   "reaction_energy": 5.6,
   "error": 0.3
  }
 ]
}


{
 "reactant": "C=C(Cl)N(C)P.C=CC(O)CO",
 "reactions_kcal_mol": [
  {
   "product": "CN(P)C(C)(Cl)C/C=C(\\O)CO",
   "barrier": 37.5,
   "reaction_energy": -31.9,
   "error": 0.9,
   "type": "addition"
  },
  {
   "product": "C=C[C@@H](O)COC[C@@H](Cl)N(C)P",
   "barrier": 59.3,
   "reaction_energy": -14.8,
   "error": 0.8,
   "type": "addition"
  }
 ]
}


{
 "reactant": "CCN(C)OC(C)CCl",
 "reactions_kcal_mol": [
  {
   "product": "C=NCC.CC(O)CCl",
   "barrier": 56.6,
   "reaction_energy": -16.9,
   "error": 0.6
  },
  {
   "product": "C=C(C)ON(C)CC.Cl",
   "barrier": 61.9,
   "reaction_energy": 14.0,
   "error": 0.6,
   "type": "loss of hydrogen chloride"
  },
  {
   "product": "C=CCCl.CCN(C)O",
   "barrier": 67.5,
   "reaction_energy": 21.2,
   "error": 0.6
  },
  {
   "product": "C/C=C/Cl.CCN(C)O",
   "barrier": 72.0,
   "reaction_energy": 19.4,
   "error": 0.6
  },
  {
   "product": "C/C=N/C.CC(O)CCl",
   "barrier": 74.9,
   "reaction_energy": -20.9,
   "error": 0.6
  },
  {
   "product": "CCNCOC(C)CCl",
   "barrier": 82.9,
   "reaction_energy": -29.4,
   "error": 0.6
  }
 ]
}


{
 "reactant": "C=C=N/C(N)=C\\CC",
 "reactions_kcal_mol": [
  {
   "product": "C=C/N=C(N)\\C=C\\C",
   "barrier": 28.2,
   "reaction_energy": -15.5,
   "error": 0.6,
   "type": "[1,5] hydrogen shift"
  },
  {
   "product": "C=C1N=C(N)C1CC",
   "barrier": 33.4,
   "reaction_energy": -10.7,
   "error": 0.6,
   "type": "ring closure (ring of 4)"
  },
  {
   "product": "CCC1C[C]N=C1N",
   "barrier": 49.4,
   "reaction_energy": 21.1,
   "error": 0.6,
   "type": "ring closure (ring of 5)"
  },
  {
   "product": "C#C/N=C(/N)CCC",
   "barrier": 52.7,
   "reaction_energy": -1.0,
   "error": 0.6,
   "type": "[1,5] hydrogen shift"
  },
  {
   "product": "C=C/C(N)=N\\C(=C)C",
   "barrier": 58.8,
   "reaction_energy": -16.1,
   "error": 0.6,
   "type": "[1,5] shift of a group"
  },
  {
   "product": "C=C=N.CCC=C=N",
   "barrier": 64.7,
   "reaction_energy": 27.9,
   "error": 0.6
  },
  {
   "product": "C=C=[NH+]/C([NH-])=C\\CC",
   "barrier": 65.0,
   "reaction_energy": 58.1,
   "error": 0.6,
   "type": "[1,3] hydrogen shift"
  }
 ]
}


{
 "reactant": "N#CC(COC(F)(F)F)C(F)F",
 "reactions_kcal_mol": [
  {
   "product": "C=C(C#N)C(F)F.OC(F)(F)F",
   "barrier": 66.9,
   "reaction_energy": 13.1,
   "error": 0.8
  },
  {
   "product": "F.N#C/C(=C/F)COC(F)(F)F",
   "barrier": 68.9,
   "reaction_energy": 19.1,
   "error": 0.8,
   "type": "loss of hydrogen fluoride"
  },
  {
   "product": "F.N#C/C(=C\\F)COC(F)(F)F",
   "barrier": 69.3,
   "reaction_energy": 19.3,
   "error": 0.8,
   "type": "loss of hydrogen fluoride"
  },
  {
   "product": "N=C=C(COC(F)(F)F)C(F)F",
   "barrier": 90.9,
   "reaction_energy": 23.1,
   "error": 0.8
  },
  {
   "product": "N#C[C@@H](F)[C@@H](F)COC(F)(F)F",
   "barrier": 105.0,
   "reaction_energy": 11.3,
   "error": 0.8
  }
 ]
}


{
 "reactant": "N#Cc1ccc(CO[N+](=O)[O-])cc1.O=[O+][O-]",
 "reactions_kcal_mol": [
  {
   "product": "N#CC1=CC=C(CO[N+](=O)[O-])[C@@H]2OOO[C@H]12",
   "barrier": 13.9,
   "reaction_energy": -20.3,
   "error": 1.2,
   "type": "[3+2] cycloaddition"
  },
  {
   "product": "N#CC1=C[C@@H]2OOO[C@]2(CO[N+](=O)[O-])C=C1",
   "barrier": 16.4,
   "reaction_energy": -20.6,
   "error": 1.1,
   "type": "[3+2] cycloaddition"
  },
  {
   "product": "N#C[C@@]12C=CC(CO[N+](=O)[O-])=C[C@@H]1OOO2",
   "barrier": 19.6,
   "reaction_energy": -15.1,
   "error": 1.1,
   "type": "[3+2] cycloaddition"
  }
 ]
}


{
 "reactant": "N#CCCC(Cl)C#N",
 "reactions_kcal_mol": [
  {
   "product": "C=CC#N.N=C=CCl",
   "barrier": 70.9,
   "reaction_energy": 52.4,
   "error": 0.6
  },
  {
   "product": "C=C(Cl)C#N.C=C=N",
   "barrier": 71.2,
   "reaction_energy": 49.8,
   "error": 0.6
  },
  {
   "product": "N#CCC(C#N)CCl",
   "barrier": 86.4,
   "reaction_energy": -0.6,
   "error": 0.7
  },
  {
   "product": "N#CC(Cl)CC=C=N",
   "barrier": 90.9,
   "reaction_energy": 25.3,
   "error": 0.6
  },
  {
   "product": "N#CC1(Cl)CCC1=N",
   "barrier": 94.9,
   "reaction_energy": 21.8,
   "error": 0.6
  }
 ]
}